Calculated reactions and barriers (electronic energies, gas phase; products apart; closed-shell steps only; ±3 kJ/mol)

O=[CH:1][C@H:2]([C@]1(F)C[C@@H]1Cl)[OH:3] → F[C@@]1([CH:2]=[O:3])C[C@@H]1Cl.[H:4][H:5].[O+]#[C-:1] (fragmentation): broken C1–C2, C1–H4, O3–H5; formed H4–H5; energy change +120 kJ/mol; Ea = 297 kJ/mol

O=C[C@@H:1]([OH:2])[C@:3]1(F)C[C@@H]1Cl → F[C@H:3]1C[C@@H]1Cl.O=C[CH:1]=[O:2] (fragmentation): broken C1–C3, O2–H4; formed C3–H4; energy change +97 kJ/mol; Ea = 418 kJ/mol

O=[CH:1][C@H:2]([C@]1(F)C[C@@H]1Cl)[OH:3] → F[C@@]1([CH:2]=[O:3])C[C@@H]1Cl.O=[CH2:1] (loss of formaldehyde): broken C1–C2, O3–H4; formed C1–H4; energy change +98 kJ/mol; Ea = 441 kJ/mol